Calculated reaction energies (electronic energies, gas phase; products apart; from a machine-learned potential)

Reactions of C=C1NO[C@H]2N[C@@H]12

| product | reaction energy (kcal/mol) | kind |
|---|---|---|
| N=C1CC1NC=O | -39.6 ± 0.5 |  |
| C=C([NH-])/C=[NH+]/C=O | -25.6 ± 2.1 |  |
| C=C(N)/C=N/C=O | -59.3 ± 0.5 |  |
| C=C1CN=CON1 | -19.1 ± 0.5 |  |
| C=C(NO)C1C=N1 | +17.2 ± 0.5 |  |
| C=C1C=NCON1 | -17.0 ± 0.5 |  |
| C=C(N=O)C1[CH-][NH2+]1 | +62.5 ± 0.5 |  |

Reactions of FC(F)(F)c1ccc(N2CCCO2)cc1

| product | reaction energy (kcal/mol) | kind |
|---|---|---|
| O=CCC/N=C1/C=CC(C(F)(F)F)=CC1 | -8.9 ± 1.1 |  |
| O=CCC/N=C1\C=CC(C(F)(F)F)=CC1 | -5.7 ± 1.1 |  |

Reactions of C=CO[SiH](CC)CC

| product | reaction energy (kcal/mol) | kind |
|---|---|---|
| CC[SiH](CC)CC=O | +12.7 ± 0.6 | [1,3] shift of a group |
| C/C=[O+]\[Si-](CC)CC | +49.6 ± 2.1 | [1,4] hydrogen shift |
| C=C[SiH](CC)OCC | +2.1 ± 0.6 |  |
| C=C.C=CO[SiH2]CC | +34.5 ± 0.6 | loss of ethylene |
| C#C.CC[SiH](O)CC | +30.3 ± 0.6 | loss of acetylene |
| CC[Si@H]1CC[C@@H](C)O1 | -17.6 ± 0.6 |  |

Reactions of CCC1(C)C=C(O)O1

| product | reaction energy (kcal/mol) | kind |
|---|---|---|
| CC/C(C)=C\C(=O)O | -38.4 ± 0.3 | ring opening |
| CC/C(C)=C/C(=O)O | -38.0 ± 0.3 | ring opening |
| CCC(C)(O)C=C=O | -13.6 ± 0.3 |  |